Computed reactions, easiest found (electronic energies, gas phase; relative to the pair in contact; products in contact; closed-shell steps only)

From C=C(C)/C=[NH+]/C.C=C(C)C
  C=C(C)/C=[NH+]/C(C)(C)CC   barrier 354 ± 9 kJ/mol, ΔE -100 ± 3 kJ/mol


From C=[N+]([O-])[O-].CSC(=O)CCc1ccccc1
  CSC([O-])(CCc1ccccc1)C[N+](=O)[O-]   barrier 44 ± 5 kJ/mol, ΔE -20 ± 5 kJ/mol  (addition)
  C=[N+]([O-])OC.O=C([S-])CCc1ccccc1   barrier 267 ± 5 kJ/mol, ΔE 24 ± 5 kJ/mol  (substitution at carbon)


From C=[N+]([O-])[O-].CC(=O)NCF
  CC(=N)[O-].O=[N+]([O-])CCF   barrier 275 ± 3 kJ/mol, ΔE 45 ± 3 kJ/mol  (substitution at carbon)